Isomers, calculated energies in kcal/mol (electronic energies, gas phase; best shapes found; machine-learned potential, ±0.6 kcal/mol)

isomer,energy
CCC(Br)C1=CC=NC1,0
CCC(Br)C1=CN=CC1,1
C/C=C\C1(Br)CC=NC1,9
C=C/C=C(\Br)C/N=C\C,25
C/C=C\C1(Br)C[C]NC1,42

isomer,energy
CC#CC=C=O,0
CC#CC#CO,27
C=C=C=C=CO,29
CC1=C=C1[C]O,80

isomer,energy
BOC(C)OCC(N)=O,0
[BH3-]O/C(C)=[O+]\CC(N)=O,24
[BH3-]O/C(C)=[O+]\CC(=N)O,36
[BH3-]OC1(C)[NH2+]C(=O)CO1,50

isomer,energy
CS(=O)CC(=O)OCO,0
COOC(=O)CS(C)=O,67
COO/C([O-])=C/[S+](C)O,82
[CH2-][S+](O)CC(=O)OOC,96
[CH2-][S+]1CC(O)(OOC)O1,102

isomer,energy
CC1=C[C@@H](C)[C@](C)(N)S1,0
CC(=S)[C@H]1[C@@H](C)[C@]1(C)N,28
C=C(S)[C@H]1[C@@H](C)[C@]1(C)N,32
C/C(S)=C1\[C@@H](C)[C@]1(C)N,39

isomer,energy
C=CP(C)Cl,0
CC1CP1Cl,0
CP1CC1Cl,20
C/P=C/CCl,20
C[PH]1(Cl)C=C1,47